Computed reactions, easiest found (gas phase, electronic energies; products apart; closed-shell steps only; machine-learned potential)

{"reactant": "CSC(=O)C(C)(Cl)C=S", "reactions_kj_mol": [{"product": "C=C(C=S)C(=O)SC.Cl", "barrier": 254, "reaction_energy": 57, "error": 3, "type": "loss of hydrogen chloride"}, {"product": "C[C@]1(Cl)C(=O)SC[C@H]1S", "barrier": 265, "reaction_energy": -95, "error": 3}, {"product": "COC(=S)C(C)(Cl)C=S", "barrier": 270, "reaction_energy": 60, "error": 3, "type": "[1,3] shift of a group"}, {"product": "CSC(=O)C(C)=C=S.Cl", "barrier": 279, "reaction_energy": 43, "error": 9, "type": "loss of hydrogen chloride"}]}

* * *

{"reactant": "C=C(Cl)/N=C(\\O)F", "reactions_kj_mol": [{"product": "C/C(Cl)=N\\C(=O)F", "barrier": 86, "reaction_energy": -68, "error": 2, "type": "[1,5] hydrogen shift"}, {"product": "C=C=NC(=O)F.Cl", "barrier": 107, "reaction_energy": 61, "error": 2, "type": "loss of hydrogen chloride"}, {"product": "OC1(F)CC(Cl)=N1", "barrier": 192, "reaction_energy": 26, "error": 2, "type": "ring closure (ring of 4)"}, {"product": "C=C(Cl)N=C=O.F", "barrier": 193, "reaction_energy": -7, "error": 2, "type": "loss of hydrogen fluoride"}]}

* * *

{"reactant": "CC(Cl)(Cl)C1CC1", "reactions_kj_mol": [{"product": "C=C(Cl)C1CC1.Cl", "barrier": 203, "reaction_energy": 76, "error": 2, "type": "loss of hydrogen chloride"}, {"product": "C[C@]1(Cl)CC[C@@H]1Cl", "barrier": 240, "reaction_energy": -32, "error": 2}, {"product": "CC(Cl)=C1CC1.Cl", "barrier": 249, "reaction_energy": 109, "error": 2, "type": "loss of hydrogen chloride"}, {"product": "C/C(Cl)=C\\CCCl", "barrier": 251, "reaction_energy": -31, "error": 2}, {"product": "C/C=C/C(C)(Cl)Cl", "barrier": 291, "reaction_energy": -26, "error": 9}, {"product": "C=CCC(C)(Cl)Cl", "barrier": 295, "reaction_energy": -24, "error": 9}, {"product": "C=C(C)C(C)(Cl)Cl", "barrier": 316, "reaction_energy": -27, "error": 9}]}

* * *

{"reactant": "C#CP(C)C(O)(O)C=O", "reactions_kj_mol": [{"product": "C=C=PC.O=CC(=O)O", "barrier": 145, "reaction_energy": 16, "error": 3}, {"product": "CP=C=COC=C(O)O", "barrier": 151, "reaction_energy": 72, "error": 3, "type": "[3,3] sigmatropic shift"}, {"product": "C#CP(C)C(=O)C=O.O", "barrier": 190, "reaction_energy": 51, "error": 3, "type": "loss of water"}]}